Isomers by computed energy, kcal/mol (gas phase, electronic energies; best shapes found; machine-learned potential, ±0.6 kcal/mol)

CN=C=N/C(C)=C(\N)Br < C/N=C\N=C(\C)C(=N)Br < CNC1=NC1(C)C(=N)Br
0.0, 3.1, 12.7